Easiest reactions found, calculated (gas phase, no zero-point energy; relative to separate molecules; products apart, ions in contact; ±0.6 kcal/mol)

C[C@]1(N)OCC[C@]1(N)F

| product | reaction energy (kcal/mol) | barrier (kcal/mol) | kind |
|---|---|---|---|
| CC1(N)OCC=C1N.F | 15.5 | 43.9 | loss of hydrogen fluoride |
| CC1(N)OCCC1=N.F | 15.4 | 44.4 | loss of hydrogen fluoride |
| CC(=N)C(N)(F)CCO | 9.6 | 54.5 |  |
| C=C(N)C(N)(F)CCO | 15.1 | 58.5 |  |
| C=C1OCCC1(N)F.N | 21.5 | 81.2 | loss of ammonia |

CC#C/N=C/P.CC(=O)C1C=C1

| product | reaction energy (kcal/mol) | barrier (kcal/mol) | kind |
|---|---|---|---|
| CC1=C=N[C@H](P)O[C@]1(C)C1C=C1 | -0.8 | 29.1 | [4+2] cycloaddition |

NC1(Cl)C=C=C(F)NC1

| product | reaction energy (kcal/mol) | barrier (kcal/mol) | kind |
|---|---|---|---|
| [Cl-].[NH2+]=C1C=C=C(F)NC1 | 7.9 | 20.2 | dissociation |
| FC1=C=CC(Cl)=CN1.N | 2.3 | 60.3 | loss of ammonia |
| F.NC1(Cl)C=C=C=NC1 | 37.6 | 65.7 | loss of hydrogen fluoride |
| FC12NC3(Cl)C[C-]1[NH+]2C3 | 17.1 | 65.8 |  |